Lowest calculated barriers found (electronic energies, gas phase; reactants and products apart; closed-shell steps only)

From C=C1CC[C@]1(C)[C@H](C)Cl

| product | barrier (kcal/mol) | reaction energy (kcal/mol) | kind |
|---|---|---|---|
| C=CC1(C)CCC1=C.Cl | 56.1 ± 0.6 | 21.9 ± 0.6 | loss of hydrogen chloride |
| C=CCl.CC1=C(C)CC1 | 66.7 ± 0.6 | 27.9 ± 0.6 |  |
| C=C(CC)C(=C)C(C)Cl | 99.4 ± 0.6 | -1.4 ± 0.6 |  |

* * *

From CN=C=CC=O.O=C1NN=C1Cl

| product | barrier (kcal/mol) | reaction energy (kcal/mol) | kind |
|---|---|---|---|
| C/N=C(/C=C\O)N1N=C(Cl)C1=O | 10.9 ± 0.8 | -27.7 ± 0.8 | addition |

* * *

From O=C(O)C1CO1

| product | barrier (kcal/mol) | reaction energy (kcal/mol) | kind |
|---|---|---|---|
| O=C1OC1CO | 39.6 ± 0.2 | 14.0 ± 0.2 |  |
| O=CCC(=O)O | 56.2 ± 2.0 | -23.4 ± 0.2 |  |
| C=CO.O=C=O | 61.5 ± 0.2 | -22.1 ± 0.2 | loss of carbon dioxide |
| CC(=O)C(=O)O | 63.9 ± 2.1 | -27.1 ± 0.2 |  |
| C1CO1.O=C=O | 77.7 ± 0.2 | -5.0 ± 0.2 | loss of carbon dioxide |
| O[C@]12OC[C@H]1O2 | 77.7 ± 0.2 | 38.0 ± 0.2 |  |
| OC(O)=C1CO1 | 78.5 ± 0.2 | 39.9 ± 0.3 | [1,3] hydrogen shift |
| OC1(O)[C@H]2O[C@@H]21 | 81.6 ± 0.2 | 58.5 ± 0.2 |  |
| OC1(O)[C@H]2O[C@H]21 | 81.6 ± 0.2 | 58.4 ± 0.2 |  |
| O.O=C=C1CO1 | 85.4 ± 0.2 | 59.7 ± 0.2 | loss of water |

* * *

From O=C(CF)C1CO1

| product | barrier (kcal/mol) | reaction energy (kcal/mol) | kind |
|---|---|---|---|
| FCC1=COCO1 | 47.7 ± 0.5 | -5.5 ± 0.5 | [1,3] shift of a group |
| O/C(=C/F)C1CO1 | 70.6 ± 0.5 | 8.1 ± 0.5 | [1,3] hydrogen shift |
| O/C(CF)=C1\CO1 | 73.2 ± 0.5 | 18.9 ± 0.5 | [1,3] hydrogen shift |

* * *

From C=NB(C)CC.CN1OOC1=S

| product | barrier (kcal/mol) | reaction energy (kcal/mol) | kind |
|---|---|---|---|
| C=[N+]1[B-](C)(CC)OOC12SN2C | 33.7 ± 0.9 | -39.2 ± 0.9 |  |

* * *

From CSN1NCC1Cl

| product | barrier (kcal/mol) | reaction energy (kcal/mol) | kind |
|---|---|---|---|
| CSN1C=CN1.Cl | 41.0 ± 0.5 | 21.4 ± 0.5 | loss of hydrogen chloride |